Computed barriers and reaction energies (electronic energies, gas phase; relative to separate molecules; products apart, ions in contact; closed-shell steps only; machine-learned potential)

CCC(O[BH2:1])[C:2]#CN>>CC[C@@H]1O[BH:1][C@@H:2]1[C]N
broken B1–H3; formed B1–C2, C2–H3
Ea = 36.8 ± 0.6 kcal/mol   reaction energy 3.9 ± 0.6 kcal/mol

CCC(O[BH2:1])[C:2]#CN>>CC[C@@H]1O[BH:1][C@H:2]1[C]N
broken B1–H3; formed B1–C2, C2–H3
Ea = 36.9 ± 0.6 kcal/mol   reaction energy 3.5 ± 0.6 kcal/mol

BO[CH:1](C#[C:2]N)[CH2:3][CH3:4]>>BO[CH:1]=C=[CH:2]N.[CH2:3]=[CH2:4]
broken C1–C3, C4–H5; formed C2–H5
Ea = 58.6 ± 0.6 kcal/mol   reaction energy 26.2 ± 0.6 kcal/mol

B[O:1][CH:2](C#C[NH2:3])CC>>B[OH:1].CC[CH:2]=C=C=[NH:3]
broken O1–C2, N3–H4; formed O1–H4
Ea = 62.8 ± 0.6 kcal/mol   reaction energy 14.6 ± 0.6 kcal/mol

BOC(CC)[C:1]#C[NH2:2]>>BOC(CC)[CH:1]=C=[NH:2]
broken N2–H3; formed C1–H3
Ea = 74.9 ± 0.6 kcal/mol   reaction energy -12.7 ± 0.6 kcal/mol

CC[C@@H](C)[C@:2](C)([CH2:1]CC)[NH2:3]>>CCC(C)[C:2](C)=[NH:3].CC[CH3:1]
broken C1–C2, N3–H4; formed C1–H4
Ea = 99.4 ± 0.7 kcal/mol   reaction energy 11.5 ± 0.7 kcal/mol

CC[CH2:1][C@:2](C)(N)[C@H:3](C)CC>>CC/[CH:1]=[C:2](\C)N.CC[CH2:3]C
broken C1–H4, C2–C3; formed C3–H4
Ea = 103.3 ± 2.1 kcal/mol   reaction energy 16.4 ± 0.7 kcal/mol

O=C=C=[CH:2]N=[CH2:1].SCCS[CH:4]=[CH2:3]>>O=C=C=[C:2]=N[CH2:1][CH2:3][CH2:4]SCCS
broken C2–H5; formed C1–C3, H5–C4
Ea = 23.9 ± 0.8 kcal/mol   reaction energy -40.5 ± 0.8 kcal/mol

C=N[CH:1]=C=C=[O:2].SCCS[CH:4]=[CH2:3]>>C=N[C@@H:1]1C#C[O:2][CH2:3][C@@H:4]1SCCS
formed C1–C4, O2–C3
Ea = 59.7 ± 0.8 kcal/mol   reaction energy 40.5 ± 0.9 kcal/mol

CN[C@](C)(Cl)[C@@H:1](NC)[Br:2]>>CNC(C)(Cl)/[CH:1]=[NH+]/C.[Br-:2]
broken C1–Br2
Ea = 19.3 ± 0.7 kcal/mol   reaction energy 10.0 ± 0.7 kcal/mol

CN[C@@H](Br)[C@@:1](C)([Cl:2])[NH:3]C>>CNC(Br)/[C:1](C)=[N:3]\C.[ClH:2]
broken C1–Cl2, N3–H4; formed Cl2–H4
Ea = 21.5 ± 0.6 kcal/mol   reaction energy 17.7 ± 0.6 kcal/mol

C[C:1](C)([CH3:2])[S:3]CP>>C[C:1](C)=[CH2:2].PC[SH:3]
broken C1–S3, C2–H4; formed S3–H4
Ea = 68.6 ± 0.5 kcal/mol   reaction energy 24.0 ± 0.5 kcal/mol

CC(C)(C)[S:1][CH2:2][PH2:3]>>CC(C)(C)[S:1][PH:3][CH3:2]
broken S1–C2, P3–H4; formed S1–P3, C2–H4
Ea = 73.7 ± 0.5 kcal/mol   reaction energy -16.5 ± 0.5 kcal/mol

CC(C)(C)S[CH2:1][PH2:2]>>CC(C)(C)S[CH:1]=[PH:2].[H:3][H:4]
broken C1–H3, P2–H4; formed H3–H4
Ea = 95.1 ± 0.5 kcal/mol   reaction energy 31.5 ± 0.5 kcal/mol

CC1C[C:2]12C=[CH:3]2.OCP[SH:1]>>CC1C/[C:2]1=C\[CH2:3][S:1]PCO
broken S1–H4, C2–C3; formed S1–C3, H4–C3
Ea = 33.8 ± 0.8 kcal/mol   reaction energy -54.9 ± 0.7 kcal/mol

COC(=O)/C=[N:1]/N.Cl[CH:2]1[O:3][O:4]1>>COC(=O)/C=[N+:1](/N)[O-:3].Cl[CH:2]=[O:4]
broken C2–O3, O3–O4; formed N1–O3
Ea = 8.4 ± 0.8 kcal/mol   reaction energy -39.4 ± 0.8 kcal/mol

C=NC1C([OH:2])=[CH:1]1.CN[C:3](P)=[O:4]>>C=N[C@@H]1C(=[O:2])[C@H:1]1[C@@:3](P)(NC)[OH:4]
broken O2–H5; formed C1–C3, H5–O4
Ea = 19.5 ± 0.8 kcal/mol   reaction energy -14.1 ± 0.8 kcal/mol

C=NC1[CH:1]=[C:2]1O.CNC(=[O:3])[PH2:4]>>C=N[C@H]1[C@H:1]([O:3]C(NC)=[PH:4])[C@H:2]1O
broken P4–H5; formed C1–O3, C2–H5
Ea = 33.0 ± 0.8 kcal/mol   reaction energy -18.4 ± 0.8 kcal/mol

C=N[CH:1]1C(O)=[CH:2]1.CN[C:3](P)=[O:4]>>C=N[C:1]1=C(O)[C@H:2]1[C@:3](P)(NC)[OH:4]
broken C1–H5; formed C2–C3, H5–O4
Ea = 39.3 ± 0.8 kcal/mol   reaction energy 4.0 ± 0.8 kcal/mol

C=NC1[CH:1]=[C:2]1O.C[NH:3]C(P)=[O:4]>>C=N[C@H]1[C@H:1]([O:4]/C(P)=[N:3]\C)[C@H:2]1O
broken N3–H5; formed C1–O4, C2–H5
Ea = 52.6 ± 0.8 kcal/mol   reaction energy -16.6 ± 0.8 kcal/mol

CN[C:1]1(ON)N[CH2:2]1>>CN/[C:1](=[NH+]\[CH2-:2])ON
broken C1–C2
Ea = 49.5 ± 0.5 kcal/mol   reaction energy 31.2 ± 0.5 kcal/mol

C[NH:1][C:2]1(ON)N[CH2:3]1>>C/[N:1]=[C:2](/N[CH3:3])ON
broken N1–H4, C2–C3; formed C3–H4
Ea = 51.0 ± 0.5 kcal/mol   reaction energy -21.2 ± 0.5 kcal/mol

C[NH:1][C:2]1(ON)C[NH:3]1>>C/[N:1]=[C:2](\C[NH2:3])ON
broken N1–H4, C2–N3; formed N3–H4
Ea = 57.5 ± 0.5 kcal/mol   reaction energy -18.3 ± 0.5 kcal/mol

C[NH:1][C:2]1(ON)C[NH:3]1>>C[NH2:1].NO[C:2]1=[N:3]C1
broken N1–C2, N3–H4; formed N1–H4
Ea = 58.5 ± 0.5 kcal/mol   reaction energy 30.8 ± 0.5 kcal/mol

CSC(F)[O:1][C:2](C)(C)[OH:3]>>CSC(F)[OH:1].C[C:2](C)=[O:3]
broken O1–C2, O3–H4; formed O1–H4
Ea = 45.4 ± 0.6 kcal/mol   reaction energy 9.3 ± 0.6 kcal/mol

CSC(F)O[C:1](C)([CH3:2])[OH:3]>>CSC(F)O[C:1](C)=[CH2:2].[OH2:3]
broken C1–O3, C2–H4; formed O3–H4
Ea = 70.8 ± 0.6 kcal/mol   reaction energy 21.6 ± 0.6 kcal/mol

CSC(F)O[C:1](C)([CH3:2])[OH:3]>>CSC(F)O[C:1](C)=[O:3].[CH4:2]
broken C1–C2, O3–H4; formed C2–H4
Ea = 82.5 ± 0.7 kcal/mol   reaction energy 0.4 ± 0.6 kcal/mol

C1N=[S+][BH2-:1]C1=[O:2].CC(C)[C:3](Cl)=[NH:4]>>CC(C)[C:3](Cl)([O:2]C1=[BH-:1][S+]=NC1)[NH2:4]
broken B1–H5; formed O2–C3, H5–N4
Ea = 14.0 ± 0.9 kcal/mol   reaction energy -22.4 ± 0.8 kcal/mol

C[CH:3](C)C(Cl)=[NH:4].O=C1[BH2-][S+:2]=[N:1]C1>>C[C:3](C)=C(Cl)[NH:4][S+:2]1[BH2-]C(=O)C[NH:1]1
broken C3–H5; formed N1–H5, S2–N4
Ea = 21.1 ± 0.9 kcal/mol   reaction energy -20.8 ± 0.9 kcal/mol

FC1=C[O:1][O:2]1>>FC(C=[O:1])=[O:2]
broken O1–O2
Ea = 10.8 ± 2.0 kcal/mol   reaction energy -102.4 ± 0.3 kcal/mol